Computed reactions, easiest found (electronic energies, gas phase; products apart)

Start: CC1=C(F)NCC=N1
- CC1=NCCN=C1F: ΔE = -39 ± 2 kJ/mol; Ea = 188 ± 2 kJ/mol
- C=C/N=C(/C)C(=N)F: ΔE = 29 ± 2 kJ/mol; Ea = 213 ± 2 kJ/mol
- CC1=NC=CNC1F: ΔE = -45 ± 2 kJ/mol; Ea = 219 ± 3 kJ/mol
- CC1=C=NCC=N1.F: ΔE = 265 ± 2 kJ/mol; Ea = 325 ± 2 kJ/mol

* * *

Start: CCC/C(C=S)=C(O)/N=N\C
- CCCC1=CSN(C)N=C1O: ΔE = -79 ± 3 kJ/mol; Ea = 47 ± 3 kJ/mol
- CCCC(=C=S)/C(O)=N\NC: ΔE = -30 ± 3 kJ/mol; Ea = 92 ± 3 kJ/mol
- C=N/N=C(/O)C(C=S)CCC: ΔE = -65 ± 3 kJ/mol; Ea = 250 ± 3 kJ/mol
- CCCC(C=S)C(=O)/N=N\C: ΔE = -15 ± 3 kJ/mol; Ea = 292 ± 3 kJ/mol

* * *

Start: S=CC1CNC(Cl)=N1
- S[C@@H]1[C@@H]2CN=C(Cl)N12: ΔE = 70 ± 2 kJ/mol; Ea = 159 ± 2 kJ/mol
- C=S.Clc1ncc[nH]1: ΔE = 40 ± 2 kJ/mol; Ea = 239 ± 2 kJ/mol
- S/C=C1\CNC(Cl)=N1: ΔE = -19 ± 2 kJ/mol; Ea = 252 ± 2 kJ/mol
- C/C(C=S)=N\C(=N)Cl: ΔE = 23 ± 2 kJ/mol; Ea = 322 ± 2 kJ/mol
- Cl.S=CC1CN=C=N1: ΔE = 337 ± 2 kJ/mol; Ea = 350 ± 3 kJ/mol
- S=C[C@@H]1CN2[C@H](Cl)N12: ΔE = 263 ± 2 kJ/mol; Ea = 371 ± 9 kJ/mol